Computed reactions and their energies (gas phase, electronic energies; products apart; closed-shell steps only; from a machine-learned potential, ±3 kJ/mol)

CC1=NN=C(F)C(O)C1

| product | reaction energy (kJ/mol) |
|---|---|
| CC1CC(O)=C(F)N=N1 | +35 |
| CC1=C[C@@H](O)[C@@H](F)N=N1 | +51 |
| CC1=C[C@@H](O)[C@H](F)N=N1 | +48 |
| Cc1ccc(F)nn1.O | -47 |
| C=C(C)N/N=C(/F)C=O | +46 |
| CC1(O)CC=C(F)N=N1 | +34 |
| C=C1CC(O)C(F)=NN1 | +9 |
| F.[C-]#[N+]/N=C(/C)CC=O | +128 |
| O[C@@H]1C[C@@H]2CN2N=C1F | +87 |
| CC(C)=N/N=C(/F)C=O | +28 |

CCC(=S)OC(C)CC=O

| product | reaction energy (kJ/mol) |
|---|---|
| C=CCC=O.CCC(=O)S | +71 |
| C/C=C/C=O.CCC(O)=S | +54 |
| C=CCC=O.CCC(O)=S | +81 |
| CCC(=S)OC(C)/C=C/O | +33 |

C/C(=C\CN)SN(C)O

| product | reaction energy (kJ/mol) |
|---|---|
| CC(=S)CCN.CN=O | +52 |

C=C1OC(O)N/C1=N\N

| product | reaction energy (kJ/mol) |
|---|---|
| C=C(O)/C(=N/N)NC=O | -34 |
| CC(=O)/C(=N/N)NC=O | -86 |
| C=C(O)C(/N=C\O)=N/N | +7 |
| C=C(OC=O)C(=N)NN | +15 |